Computed barriers for different R in [R]C1=CC(=O)OC1=O with hydrogen bromide (addition) (gas phase, no zero-point energy; relative to separate molecules; lowest routes found; from a machine-learned potential, ±0.8 kcal/mol)

R = cyclobutyl: Br.O=C1C=C(C2CCC2)C(=O)O1 → O=C1OC(=O)[C@H](C2CCC2)[C@H]1Br

| R | barrier (kcal/mol) | reaction energy (kcal/mol) |
|---|---|---|
| propargyl | 48.5 | -12.4 |
| bromo | 49.2 | -13.8 |
| carboxy | 45.7 | -13.9 |
| 4-pyridyl | 47.5 | -9.2 |
| vinyl | 49.3 | -7.7 |
| oxiranyl | 48.2 | -12.1 |
| H | 45.4 | -15.0 |
| 4-fluorophenyl | 48.9 | -8.2 |
| trimethylsilyl | 40.8 | -14.2 |
| carboxymethyl | 35.2 | -11.8 |
| methyl | 47.9 | -10.8 |
| silyl | 42.8 | -13.1 |
| cyclobutyl | 47.5 | -10.8 |